Calculated reaction energies (electronic energies, gas phase; closed-shell steps only; machine-learned potential, ±4 kJ/mol)

From CP(C)c1ccc(-c2ccco2)s1
1. CP(C)c1ccc(C=C=CC=O)s1; reaction energy 128 kJ/mol
2. CP(C)C=C=CC(=S)c1ccco1; reaction energy 189 kJ/mol